Loss of hydrogen cyanide, calculated (gas phase, no zero-point energy; products apart; closed-shell steps only; machine-learned potential)

reaction energy, barrier in kcal/mol
C=NOC(=S)/N=C/C>>C#N.C/C=N/C(=O)S  -35.8 ± 0.6  23.6 ± 0.6
N=CN1CCOC1=O>>C#N.OC1=NCCO1  31.5 ± 0.6  43.9 ± 0.6
C=NSC(=O)CC>>C#N.CCC(O)=S  -0.8 ± 0.5  46.7 ± 0.5
C=NC(=C)N=C>>C#N.C=C=NC  10.0 ± 0.4  49.5 ± 0.5
C=NCC1=C(O)CCN1N>>C#N.C=C1C(O)CCN1N  3.1 ± 0.7  53.1 ± 0.7
C=NOC(C)C(=O)F>>C#N.CC(O)C(=O)F  -26.3 ± 0.6  58.3 ± 0.6
C=NC(O)C(=O)Cl>>C#N.O/C=C(\O)Cl  21.7 ± 0.5  58.5 ± 0.5
C=[N+]1CC(=O)C[BH-]1C>>C#N.C=C(O)CBC  32.7 ± 0.6  74.5 ± 0.6
C=NC(CC)OC(C)(C)[SiH2]C>>C#N.CC[CH-][OH+]C(C)(C)[SiH2]C  90.1 ± 0.8  103.5 ± 0.9
N=CCC(Br)C/C(F)=C(\N)F>>C#N.CC(Br)C/C(F)=C(\N)F  7.6 ± 0.8  105.5 ± 2.1
N=C/C(=C\Br)CN>>C#N.NC/C=C/Br  13.6 ± 0.5  106.8 ± 0.5
N=CC[C@H]1CN[C@@H]1O>>C#N.C[C@H]1CN[C@@H]1O  8.7 ± 0.6  110.5 ± 2.1